Isomers by computed energy, kcal/mol (electronic energies, gas phase; best shapes found; machine-learned potential, ±0.5 kcal/mol)

C=NNC(=O)CCNC  0.0
C=N/N=C(/O)CCNC  9.3
CNC/C=C1/NNCO1  22.5

O=C(F)CC(F)F  0.0
O=C(F)C(F)CF  13.8
O/C(F)=C\C(F)F  21.3

CCCN1CCNC1  0.0
CCCN(C)/C=C/N  8.2
CCCN(C)CC=N  8.4
CC[C@@H]1[C@H](N)CN1C  10.2

CCC(O)c1cscn1  0.0
CCC(=O)C1CSC=N1  5.2
O[C@@H]1CC[C@@H]2SCN=C12  8.5
C=N/C(C=S)=C(/O)CC  36.5

CNC=C=CCC(=O)O  0.0
C#CC(NC)OC(C)=O  8.4
C#CC(NC)OC(=C)O  34.8

O=C1C=C(F)CC1  0.0
FC1=CCC=CO1  19.7
C#CCCC(=O)F  22.4
C=C1CC1C(=O)F  26.8
O=C1CC/C1=C\F  27.9
C#CC/C=C(/O)F  47.7
C=C=COC(=C)F  59.6
FC1CC=C=CO1  61.0
OC1(F)C=C=CC1  73.8